Calculated reactions (electronic energies, gas phase; relative to separate molecules; closed-shell steps only; from a machine-learned potential)

C=C[C@:1]([C@@](C)(F)Cl)([NH2:2])[OH:3] → C=C[C:1](C(C)(F)Cl)=[O:3].[NH3:2] (loss of ammonia): broken C1–N2, O3–H4; formed N2–H4; barrier 188 ± 3 kJ/mol

C=C[C@:1]([C@@](C)(F)Cl)([NH2:2])[OH:3] → C=C[C:1](C(C)(F)Cl)=[NH:2].[OH2:3] (loss of water): broken C1–O3, N2–H4; formed O3–H4; barrier 236 ± 3 kJ/mol

C=C[C@](N)(O)[C@@:1](Cl)([CH3:2])[F:3] → C=CC(N)(O)[C:1](Cl)=[CH2:2].[FH:3] (loss of hydrogen fluoride): broken C1–F3, C2–H4; formed F3–H4; barrier 274 ± 3 kJ/mol

C=[CH:1][C@@:2](N)([C@@](C)(F)Cl)[OH:3] → C=[C:1]=[C:2](N)C(C)(F)Cl.[OH2:3] (loss of water): broken C1–H4, C2–O3; formed O3–H4; barrier 277 ± 3 kJ/mol

N[C@:2](O)(C=[CH2:1])[C@@:3](F)(Cl)[CH3:4] → F[C:3](Cl)=[CH2:4].N/[C:2](O)=C\[CH3:1] (fragmentation): broken C2–C3, C4–H5; formed C1–H5; barrier 278 ± 3 kJ/mol

C[C@](F)(Cl)[C@](N)([CH:2]=[CH2:1])[OH:3] → C[C@](F)(Cl)[C@]1(N)[C@@H:2]([CH3:1])[O:3]1 (rearrangement): broken O3–H4; formed C1–H4, C2–O3; barrier 297 ± 3 kJ/mol


CNB(C)/[CH:1]=C(/C(C)C)[NH2:2] → CNB(C)[CH2:1]C(C(C)C)=[NH:2] ([1,3] hydrogen shift): broken N2–H3; formed C1–H3; barrier 244 ± 3 kJ/mol

CNB(C)/C=[C:1](\[NH2:2])[CH:3](C)C → CNB(C)C=[C:1]=[NH:2].C[CH2:3]C (fragmentation): broken C1–C3, N2–H4; formed C3–H4; barrier 433 ± 3 kJ/mol

CNB(C)/C=[C:1](\N)[CH:2](C)[CH3:3] → CNB(C)/C=[CH:1]\N.C[CH:2]=[CH2:3] (loss of propene): broken C1–C2, C3–H4; formed C1–H4; barrier 479 ± 3 kJ/mol


COC(=[CH2:1])[PH:2][CH:3](CC=C=N)[CH3:4] → COC([CH3:1])=[PH:2].N=C=CC[CH:3]=[CH2:4] (fragmentation): broken P2–C3, C4–H5; formed C1–H5; barrier 228 ± 3 kJ/mol

COC(=[CH2:1])[PH:2]C(C)CC=C=N → CO/C([CH3:1])=[P:2]\C(C)CC=C=N ([1,3] hydrogen shift): broken P2–H3; formed C1–H3; barrier 249 ± 3 kJ/mol

C=[C:1]([O:2]C)[PH:3]C(C)CC=C=N → C=[C:1]=[P:3]C(C)CC=C=N.C[OH:2] (loss of methanol): broken C1–O2, P3–H4; formed O2–H4; barrier 262 ± 3 kJ/mol

CO[C:2](=[CH2:1])[PH:3]C(C)CC=C=N → CO[C@H:2]1[CH2:1][P:3]1[C@H](C)CC=C=N (rearrangement): broken P3–H4; formed C1–P3, C2–H4; barrier 270 ± 9 kJ/mol

CC(CC=C=N)P[C:2](=[CH2:1])[O:3]C → CC(CC=C=N)P[C:2]#[CH:1].C[OH:3] (loss of methanol): broken C1–H4, C2–O3; formed O3–H4; barrier 332 ± 3 kJ/mol


C1OC1C[CH:4]=[CH2:3].CP[CH:2](N)N=[CH2:1] → CP/[C:2](N)=N/[CH2:1][C@@H:4](C[C@H]1CO1)[CH3:3] (addition): broken C2–H5; formed C1–C4, H5–C3; barrier 120 ± 4 kJ/mol

C1OC1C[CH:4]=[CH2:3].CP[CH:2](N)N=[CH2:1] → CP/[C:2](N)=N/[CH2:1][CH2:3][CH2:4]CC1CO1 (addition): broken C2–H5; formed C1–C3, H5–C4; barrier 123 ± 4 kJ/mol


C/C=C(/NC(C)=[CH2:1])[OH:2] → C/C=C(/[NH+]=C(C)[CH3:1])[O-:2] ([1,5] hydrogen shift): broken O2–H3; formed C1–H3; barrier 106 ± 2 kJ/mol

C=C(C)[NH:1]/[C:2](=C/C)[OH:3] → C=C(C)[NH2:1].CC=[C:2]=[O:3] (fragmentation): broken N1–C2, O3–H4; formed N1–H4; barrier 169 ± 2 kJ/mol

C=C(C)[NH:1]/C(O)=[CH:2]/C → C=C(C)/[N:1]=C(\O)[CH2:2]C ([1,3] hydrogen shift): broken N1–H3; formed C2–H3; barrier 243 ± 2 kJ/mol

C/C=C(\O)[NH:2]C(C)=[CH2:1] → C/C=C(\O)[N:2]=C(C)[CH3:1] ([1,3] hydrogen shift): broken N2–H3; formed C1–H3; barrier 251 ± 2 kJ/mol


CC1O[CH:3]=[CH:4]O1.FC(=[O:1])[CH2:2]S → C[C@@H]1O[C@H:3]([O:1]/C(F)=[CH:2]/S)[CH2:4]O1 (addition): broken C2–H5; formed O1–C3, H5–C4; barrier 166 ± 3 kJ/mol


F[C:4]#C[S:3][CH2:2][NH2:1] → F[CH:4]=C=[S:3].[NH:1]=[CH2:2] (fragmentation): broken N1–H5, C2–S3; formed C4–H5; barrier 125 ± 2 kJ/mol

N[CH2:1][S:2]C#[C:3]F → N[CH2:1][C:3](F)=C=[S:2] ([1,3] shift of a group): broken C1–S2; formed C1–C3; barrier 155 ± 2 kJ/mol


C1CC([SH:3])=C([CH2:2][F:1])O1 → C1CC(=[S:3])C(=[CH2:2])O1.[FH:1] (loss of hydrogen fluoride): broken F1–C2, S3–H4; formed F1–H4; barrier 164 ± 2 kJ/mol

FCC1=[C:1](S)C[CH2:2][O:3]1 → FCC([C:1]1(S)C[CH2:2]1)=[O:3] ([1,3] shift of a group): broken C2–O3; formed C1–C2; barrier 235 ± 2 kJ/mol

F[CH2:1]C1=C([SH:2])CCO1 → F/[CH:1]=C1\OCCC1=[S:2].[H:3][H:4] (loss of hydrogen): broken C1–H3, S2–H4; formed H3–H4; barrier 235 ± 2 kJ/mol

S[C:3]1=C([CH2:2][F:1])OCC1 → S[C:3]1([F:1])CCOC1=[CH2:2] ([1,3] shift of a group): broken F1–C2; formed F1–C3; barrier 265 ± 2 kJ/mol

FCC1=C(S)[CH2:1][CH2:2][O:3]1 → FCC(/C(S)=[CH:1]\[CH3:2])=[O:3] (rearrangement): broken C1–H4, C2–O3; formed C2–H4; barrier 286 ± 2 kJ/mol